Lowest calculated barriers found (gas phase, electronic energies; closed-shell steps only; machine-learned potential, ±0.6 kcal/mol)

# CN1CCC(F)CN1
* C[NH+]1CCC(F)[CH-]N1, Ea = 66.8 kcal/mol   reaction energy 62.9 kcal/mol  (hydrogen shift)
* C=NCCC(F)CN, Ea = 75.9 kcal/mol   reaction energy -6.5 kcal/mol